Calculated reactions, lowest barriers found (electronic energies, gas phase; reactants and products apart; closed-shell steps only; ±0.02 eV)

Reactant: C=C(C)CCl.C=P
Product: C=C(CCl)CPC
Barrier: 0.65 eV
Reaction energy: -1.24 eV

Reactant: C=C(C)CCl.C=P
Product: CPC/C(C)=C/Cl
Barrier: 0.80 eV
Reaction energy: -1.31 eV

Reactant: C=C(C)CCl.C=P
Product: C=C(CCl)CCP
Barrier: 0.88 eV
Reaction energy: -1.02 eV

Reactant: C=C(C)CCl.C=P
Product: C/C(=C\Cl)CCP
Barrier: 0.88 eV
Reaction energy: -1.09 eV

Reactant: C=C(C)CCl.C=P
Product: C/C(=C/Cl)CCP
Barrier: 0.90 eV
Reaction energy: -1.09 eV

Reactant: C=C(C)CCl.C=P
Product: ClCC1CCPC1
Barrier: 2.39 eV
Reaction energy: -1.94 eV

Reactant: CN(C)/C=C/C=C/CO
Product: CN(C)C/C=C\C=C/O
Barrier: 3.26 eV
Reaction energy: -0.09 eV

Reactant: C=C(C)C.Cl
Product: CC(C)(C)Cl
Barrier: 1.30 eV
Reaction energy: -0.92 eV

Reactant: C=C(C)C.Cl
Product: CC(C)CCl
Barrier: 1.85 eV
Reaction energy: -0.74 eV

Reactant: C=C(C)C.Cl
Product: C=C(C)CCl.[H][H]
Barrier: 2.99 eV
Reaction energy: 0.83 eV

Reactant: C=C(C)C.Cl
Product: C.C=C(C)Cl
Barrier: 3.69 eV
Reaction energy: 0.13 eV

Reactant: C=C(C)C.Cl
Product: CC(C)=CCl.[H][H]
Barrier: 4.13 eV
Reaction energy: 0.76 eV